Loss of ethane: 12 computed examples (gas phase, electronic energies; products apart; closed-shell steps only; from a machine-learned potential)

barrier, reaction energy in kJ/mol
CCC(F)/N=C\O → CC.O=C/N=C\F: 285 ± 2, +85 ± 2
CC/C=N\C(C=O)CC → C/C=C/N=C/C=O.CC: 316 ± 3, +70 ± 3
CCC/C=C(/C)CO → C=C/C(C)=C/O.CC: 327 ± 8, +61 ± 1
CCOCC(C)OCCl → CC.CC(C=O)OCCl: 369 ± 3, +28 ± 3
CC[C@](C)(O)[C@H](N)F → CC.CC(=O)C(N)F: 375 ± 2, +62 ± 2
CC[C@H](O)[C@]1(C)CC[C@H](C)O1 → CC.C[C@H]1CC[C@@](C)(C=O)O1: 384 ± 2, +69 ± 2
CCC(C)(O)C#CCO → CC.CC(=O)C#CCO: 386 ± 2, +48 ± 2
CC[C@H](O)[C@H](CCl)SC → CC.CSC(C=O)CCl: 391 ± 3, +57 ± 3
CCCCC(CC)N[SiH3] → CC.CCCC/C=N/[SiH3]: 418 ± 3, +81 ± 3
CCCCC(CC)N[SiH3] → CC.CCCC/C=N\[SiH3]: 421 ± 3, +94 ± 3
CCC(N)C/C(C)=C(\C)O → C/C(O)=C(/C)CC=N.CC: 437 ± 3, +78 ± 3
CC[C@](C)(OC)[C@@H](C)F → C=C(OC)C(C)F.CC: 474 ± 3, +81 ± 3